Calculated reaction energies (gas phase, no zero-point energy; products apart; closed-shell steps only; ±0.6 kcal/mol)

C=CC(O)(COC)ON
→ C=CC(=O)COC.NO: ΔE 10.9 kcal/mol
→ C/C=C(\O)COC.N=O: ΔE 25.9 kcal/mol